Calculated barriers (gas phase, no zero-point energy; closed-shell steps only)

reaction, barrier (kJ/mol)
OCCCC1CO1>>O=CCCCCO,266 ± 8
OCCCC1CO1>>OC/C=C/CCO,270 ± 1
OCCCC1CO1>>CC(=O)CCCO,270 ± 9
OCCCC1CO1>>OC/C=C\CCO,279 ± 1
OCCCC1CO1>>CC(O)CCC=O,285 ± 1
OCCCC1CO1>>C=O.CCC1CO1,404 ± 1
O=[N+]([O-])C(CO)CCCl>>C=O.[O-]/[N+](O)=C\CCCl,179 ± 3
O=[N+]([O-])C(CO)CCCl>>O/C=C\CCCl.O=NO,214 ± 3
O=[N+]([O-])C(CO)CCCl>>O=NO.OC/C=C/CCl,216 ± 3
O=[N+]([O-])C(CO)CCCl>>O=NOC(CO)CCCl,261 ± 3
O=[N+]([O-])C(CO)CCCl>>[O-]/[N+](O)=C(/CO)CCCl,288 ± 3
O=[N+]([O-])C(CO)CCCl>>[O-]/[N+](O)=C(\CO)CCCl,292 ± 3
CC(C)=C1C=CC=[S+]1>>C=C(C)C1=[S+]CC=C1,352 ± 3
CC(C)=C1C=CC=[S+]1>>Cc1ccc[s+]c1C,354 ± 2
C=C=C1CC12COCN2>>CC#CCC1=NCOC1,120 ± 3
C=C=C1CC12COCN2>>C=C1C(=C)C12COCN2,177 ± 9
C=C=C1CC12COCN2>>C=C=C1CC1(CO)N=C,278 ± 3
O=C1NN2O[SiH2]C12F>>O=C1N[N+]([SiH2][O-])=C1F,76 ± 2
O=C1NN2O[SiH2]C12F>>N=NO[SiH2]C(F)=C=O,119 ± 3
O=C1NN2O[SiH2]C12F>>FC1=NO[SiH2]1.N=C=O,166 ± 2
C[C@]1(CN)O[C@H](N)COS1>>C=C(N)OC(C)(CN)[SH]=O,218 ± 3
C[C@]1(CN)O[C@H](N)COS1>>C/C(=C\N)SOCC(N)O,262 ± 3
C[C@]1(CN)O[C@H](N)COS1>>CC(O)(CN)SOCC=N,275 ± 3
C[C@]1(CN)O[C@H](N)COS1>>CC1(CN)OC=COS1.N,317 ± 3
CC#CC(CO)CCC(=O)O>>C=O.CC=C=CCCC(=O)O,207 ± 2
CC#CC(CO)CCC(=O)O>>CC#CC(CC)CO.O=C=O,311 ± 2
CC#CC(CO)CCC(=O)O>>CC1=CC(CO)CCC(=O)O1,326 ± 2
CC#CC(CO)CCC(=O)O>>C/C=C1/OCC1CCC(=O)O,338 ± 2
CC#CC(CO)CCC(=O)O>>CC#C[C@H]1CCC(O)(O)[C@H]1O,366 ± 2
CC#CC(CO)CCC(=O)O>>CC#CC(CC)COC(=O)O,419 ± 2
C=CC(CO)CCOC>>C/C=C/CCOC.C=O,192 ± 2
C=CC(CO)CCOC>>C/C=C\CCOC.C=O,199 ± 2
C=CC(CO)CCOC>>C/C=C/CO.C=COC,244 ± 2
C=CC(CO)CCOC>>CO[C@H]1CC[C@H](CO)C1,298 ± 8
C=CC(CO)CCOC>>COCCC1CCOC1,322 ± 2
C=CC(CO)CCOC>>CC[C@H]1OCC[C@@H]1CO,360 ± 2
C=CC(CO)CCOC>>C=CC(CC)CO.C=O,371 ± 8
C=CC(CO)CCOC>>CO[C@H]1CCC[C@H]1CO,373 ± 8
C=CC(CO)CCOC>>C=CCCCOC.C=O,382 ± 2
C=CC(CO)CCOC>>C.C=CC(CO)CC=O,384 ± 8
C=CC(CO)CCOC>>OCC1CCCOCC1,409 ± 2